Computed reactions, easiest found (electronic energies, gas phase; reactants and products apart; closed-shell steps only)

reactant: O=C1CCC12OCS2
product: C=S.O=C1CCC1=O
barrier: 148 ± 3 kJ/mol
reaction energy: 41 ± 2 kJ/mol

reactant: O=C1CCC12OCS2
product: C=O.O=C1CCC1=S
barrier: 156 ± 2 kJ/mol
reaction energy: 47 ± 3 kJ/mol

---

reactant: B1CC2=C[NH+]=[C-]N12.C=CSCS
product: SCSCCC1=NC=C2CBN21
barrier: 67 ± 4 kJ/mol
reaction energy: -233 ± 4 kJ/mol

reactant: B1CC2=C[NH+]=[C-]N12.C=CSCS
product: C/C=[S+]\[BH-]1CC2=CN[C-]=[N+]12.C=S
barrier: 130 ± 4 kJ/mol
reaction energy: 31 ± 4 kJ/mol

reactant: B1CC2=C[NH+]=[C-]N12.C=CSCS
product: SCS/C=C/C12CBN1[C]NC2
barrier: 337 ± 4 kJ/mol
reaction energy: -72 ± 4 kJ/mol

---

reactant: COC(P)=S.PC12CN1C2
product: CO.PC(=S)PC12CN1C2
barrier: 256 ± 3 kJ/mol
reaction energy: 5 ± 3 kJ/mol

---

reactant: CC#CP(C)NS
product: CC1C#P(C)NS1
barrier: 184 ± 2 kJ/mol
reaction energy: 141 ± 2 kJ/mol

reactant: CC#CP(C)NS
product: CC=C=PC.N=S
barrier: 203 ± 9 kJ/mol
reaction energy: 206 ± 9 kJ/mol

reactant: CC#CP(C)NS
product: C=C=C=PC.NS
barrier: 246 ± 2 kJ/mol
reaction energy: 173 ± 2 kJ/mol

reactant: CC#CP(C)NS
product: CC#CP(S)NC
barrier: 323 ± 2 kJ/mol
reaction energy: -57 ± 2 kJ/mol

reactant: CC#CP(C)NS
product: C#CC.C/P=N/S
barrier: 330 ± 2 kJ/mol
reaction energy: 135 ± 2 kJ/mol

reactant: CC#CP(C)NS
product: C.CC#C/P=N/S
barrier: 374 ± 2 kJ/mol
reaction energy: 104 ± 2 kJ/mol

---

reactant: C[C@H](CBr)S[C@](C)(CN)ON
product: C=C(CN)SC(C)CBr.NO
barrier: 262 ± 3 kJ/mol
reaction energy: 87 ± 3 kJ/mol

reactant: C[C@H](CBr)S[C@](C)(CN)ON
product: C=CCBr.CC(S)(CN)ON
barrier: 319 ± 3 kJ/mol
reaction energy: 103 ± 3 kJ/mol

reactant: C[C@H](CBr)S[C@](C)(CN)ON
product: C/C=C/Br.CC(S)(CN)ON
barrier: 336 ± 3 kJ/mol
reaction energy: 102 ± 3 kJ/mol

---

reactant: C#C/C(O)=N/C#N
product: C#CC(=O)N=C=N
barrier: 126 ± 2 kJ/mol
reaction energy: 10 ± 2 kJ/mol

---

reactant: N[C@]12COC(=CO1)[C@H]2O
product: N[C@]12CO[C@@]1(C=O)[C@H]2O
barrier: 14 ± 3 kJ/mol
reaction energy: -157 ± 3 kJ/mol

reactant: N[C@]12COC(=CO1)[C@H]2O
product: N[C@]12CO[C][C@H](O1)[C@H]2O
barrier: 63 ± 3 kJ/mol
reaction energy: -38 ± 3 kJ/mol

---

reactant: CCN/C(F)=C\O
product: C=C.N=C(F)CO
barrier: 231 ± 2 kJ/mol
reaction energy: 45 ± 2 kJ/mol

reactant: CCN/C(F)=C\O
product: CCN=C=CO.F
barrier: 258 ± 2 kJ/mol
reaction energy: 105 ± 2 kJ/mol

reactant: CCN/C(F)=C\O
product: CCNC#CO.F
barrier: 258 ± 2 kJ/mol
reaction energy: 173 ± 2 kJ/mol

reactant: CCN/C(F)=C\O
product: CCN/C(O)=C\F
barrier: 417 ± 2 kJ/mol
reaction energy: 8 ± 2 kJ/mol